Addition, calculated barrier and reaction energy (gas phase, electronic energies; relative to separate molecules; closed-shell steps only)

(barrier, reaction energy; eV)
N#CC1(Br)C=C1.SC1=CC=CC1>>N#C[C@@]1(Br)C[C@@H]1[C@@H]1C=CCC1=S  0.66 ± 0.04  -2.04 ± 0.04
Br.ClCc1cccs1>>ClCC1=CCC(Br)S1  1.48 ± 0.03  -0.01 ± 0.03
C=CC=C.FC(F)CCl>>C/C=C\CC(Cl)C(F)F  2.22 ± 0.09  -1.03 ± 0.03
C=CN(C)C.ClCc1ccncc1>>CN(C)CCC1C=NC=C/C1=C\Cl  2.22 ± 0.04  +0.29 ± 0.04
CC(=O)CCCl.Oc1ccccc1>>C/C(=C\CCl)OC1(O)C=CC=CC1  2.41 ± 0.04  +1.31 ± 0.04
C/C(N)=C(\C)P.C=C1NC1(C)C>>C=C1N([C@@](C)(P)[C@@H](C)N)C1(C)C  2.55 ± 0.04  -0.41 ± 0.04